Calculated reactions (gas phase, no zero-point energy; closed-shell steps only)

product, barrier (kcal/mol)

C=C1CC1N(S)CC
C/C=N\S.CC1=CC1	60.5 ± 0.6
C=C1CC1/N=C\C.S	62.4 ± 2.1  (loss of hydrogen sulfide)
C=CC(=C)N(S)CC	74.2 ± 0.6
C=C.C=C1CC1NS	77.5 ± 0.6  (loss of ethylene)